Easiest reactions found, calculated (gas phase, no zero-point energy; products apart, ions in contact; machine-learned potential)

reaction, barrier, reaction energy (kJ/mol)
C=C1C[C@H](S)[C@]1(C)C#N>>C=C(CC=S)C(C)=C=N  157 ± 3  73 ± 3
C=C1C[C@H](S)[C@]1(C)C#N>>C=C1C[C@@H]2SN[C][C@]12C  234 ± 3  163 ± 3
C=C1C[C@H](S)[C@]1(C)C#N>>C=C(CC=S)C(C)C#N  281 ± 3  -13 ± 3
C=C1C[C@H](S)[C@]1(C)C#N>>C=C1C=CC1(C)C#N.S  323 ± 3  101 ± 3
CS(=O)CC(=O)NCC(C)(C)C>>C[S+](O)/C=C(\[O-])NCC(C)(C)C  216 ± 4  111 ± 4
CS(=O)CC(=O)NCC(C)(C)C>>[CH2-][S+](O)CC(=O)NCC(C)(C)C  218 ± 4  130 ± 4
CS(=O)CC(=O)NCC(C)(C)C>>C[S+](O)/C=C(/[O-])NCC(C)(C)C  226 ± 4  113 ± 4
CS(=O)CC(=O)NCC(C)(C)C>>CC(C)(C)CN=C=O.[CH2-][S+](C)O  240 ± 4  205 ± 4
CS(=O)CC(=O)NCC(C)(C)C>>C=NC(=O)CS(C)=O.CC(C)C  413 ± 4  168 ± 4
CS(=O)CC(=O)NCC(C)(C)C>>C/C([O-])=N/CC(C)(C)C.C[S+]=O  438 ± 9  267 ± 9